Addition, calculated barrier and reaction energy (gas phase, electronic energies; relative to separate molecules; closed-shell steps only; from a machine-learned potential)

(barrier, reaction energy; kJ/mol)
CS(=O)C1=CC1.NN → C[S+](O)[C-]1CC1NN: 38 ± 2, -59 ± 2
BC.C1=C(c2ccco2)C1 → CBC1C/C1=C1/CC=CO1: 78 ± 3, -141 ± 3
CC(=O)C1=CC1.O=CO → CC(=O)[C@@H]1C[C@H]1OC=O: 87 ± 2, -175 ± 2
Br.C1=C(c2ccncc2)C1 → BrC1C=NC=CC1=C1CC1: 92 ± 9, -18 ± 3
NCC1=CC1.S → NCC1(S)CC1: 154 ± 2, -195 ± 2
CS.OCCC1=CC1 → CSC1(CCO)CC1: 159 ± 3, -198 ± 2
COO.NCC1=CC1 → COO[C@@H]1C[C@H]1CN: 173 ± 3, -178 ± 2
NO.[SiH3]C1=CC1 → NOC1([SiH3])CC1: 190 ± 2, -146 ± 2
BO.COC(=O)C1=CC1 → CO/C(O)=C1\CC1BO: 197 ± 3, -114 ± 3
C=CC=C.CN(C)C1=CC1 → C/C=C\CCN(C)C1=CC1: 206 ± 9, -93 ± 3
C1=C(c2cccs2)C1.CS → CSC1(C2=CC2)CC=CS1: 215 ± 9, 8 ± 3
C1=C(c2ccco2)C1.O=CO → O=C(O)C1(C2=CC2)C=CCO1: 218 ± 2, 4 ± 2
Br[BH-]1C=[O+]CC1.O=Cc1cccs1 → O/C=C1/SC=CC1C1C[BH-](Br)C=[O+]1: 257 ± 4, 20 ± 4
CCNC=O.N/N=C1C=C/1Br → C[C@@H](NC=O)[C@H]1C(Br)=C1NN: 263 ± 3, -112 ± 3
Cc1ccc(C2=CC2)cc1.F → CC1=CCC(F)(C2=CC2)C=C1: 266 ± 3, 104 ± 3